Computed reactions and their energies (gas phase, no zero-point energy)

**C=CC/C(=N/O)c1ccccc1**

| product | reaction energy (kcal/mol) |
|---|---|
| C=CC/C(N=O)=C1\C=CC=CC1 | 40.2 ± 2.2 |
| O/N=C1/C[C@H]2C[C@@H]3C=C[C@H]2C=C13 | 60.2 ± 0.8 |